Lowest calculated barriers found (electronic energies, gas phase; products apart; closed-shell steps only)

Reactions of C=C=CN([SiH3])CCC

| product | barrier (kcal/mol) | reaction energy (kcal/mol) |
|---|---|---|
| C=C[CH-][N+](=[SiH2])CCC | 32.5 ± 0.6 | 11.7 ± 0.6 |
| C=CC1CCCN1[SiH3] | 53.9 ± 2.1 | -25.7 ± 0.6 |
| C=C/C=N\[SiH3].C=CC | 58.0 ± 0.6 | 6.2 ± 0.6 |
| C#CC.CCCN=[SiH2] | 64.4 ± 0.6 | 38.8 ± 0.6 |

Reactions of C/C=C1/C(=O)OC1(F)Br

| product | barrier (kcal/mol) | reaction energy (kcal/mol) |
|---|---|---|
| C/C=C(\C(=O)F)C(=O)Br | 32.0 ± 0.6 | -17.2 ± 0.6 |
| CC=C=C=O.O=C(F)Br | 39.0 ± 0.6 | 32.2 ± 0.6 |
| CC=C=C(F)Br.O=C=O | 51.2 ± 0.6 | 7.5 ± 0.6 |
| CC(F)C(=C=O)C(=O)Br | 58.5 ± 0.7 | -8.8 ± 0.6 |

Reactions of SCC1SS1

| product | barrier (kcal/mol) | reaction energy (kcal/mol) |
|---|---|---|
| S=S=CCS | 34.1 ± 2.0 | 9.7 ± 0.3 |
| S=CC[SH]=S | 50.8 ± 0.3 | 24.6 ± 0.3 |
| S=C(S)CS | 54.9 ± 2.0 | -0.2 ± 0.3 |
| C1SS1.C=S | 101.2 ± 0.4 | 30.3 ± 0.3 |

Reactions of CC#CON(S)CC

| product | barrier (kcal/mol) | reaction energy (kcal/mol) |
|---|---|---|
| CC/N=[SH]/C(C)=C=O | 4.5 ± 0.6 | -33.8 ± 0.6 |

Reactions of C=C(N)C1(O)CCCS1

| product | barrier (kcal/mol) | reaction energy (kcal/mol) |
|---|---|---|
| C=C(N)C(=O)CCCS | 42.0 ± 0.6 | 5.1 ± 0.6 |
| CC1(N)SCCCC1=O | 44.3 ± 0.6 | -9.2 ± 0.6 |
| CC(=N)C1(O)CCCS1 | 64.0 ± 0.6 | -5.3 ± 0.6 |

Reactions of C=C1OC1CNO

| product | barrier (kcal/mol) | reaction energy (kcal/mol) |
|---|---|---|
| O=C1CC1CNO | 31.5 ± 2.1 | -8.3 ± 0.5 |
| C[C@]12ONC[C@H]1O2 | 58.2 ± 0.5 | -26.7 ± 0.5 |
| C=C1OC1C=N.O | 61.2 ± 0.5 | -25.3 ± 0.5 |
| C=C(C=O)CNO | 64.4 ± 2.1 | -29.6 ± 0.5 |
| C#CC(O)CNO | 74.1 ± 0.5 | -3.4 ± 0.5 |
| C=C1OC1C.N=O | 111.4 ± 0.5 | 26.7 ± 0.5 |

Reactions of C/C(CCN=O)=C(\N)S

| product | barrier (kcal/mol) | reaction energy (kcal/mol) |
|---|---|---|
| CC1(C(N)=S)CCNO1 | 10.9 ± 0.6 | -33.2 ± 0.6 |
| C=NOC(N)(S)C(=C)C | 24.5 ± 0.6 | -5.3 ± 0.6 |
| C/C(CCN=O)=C(\[NH3+])[S-] | 33.5 ± 0.6 | 19.2 ± 0.6 |
| C/C(=C/CN[O-])C(=[NH2+])S | 43.6 ± 0.6 | 25.6 ± 2.1 |
| CC(CCN=O)C(N)=S | 45.7 ± 0.6 | -16.0 ± 0.6 |

Reactions of CS/C=C\[B-]1=[N+](C)CCOC1

| product | barrier (kcal/mol) | reaction energy (kcal/mol) |
|---|---|---|
| C=CB1COCCN1C.C=S | 84.9 ± 0.8 | 29.1 ± 0.8 |